Easiest computed reactions found for CC(=O)NF, by partner (electronic energies, gas phase; relative to separate molecules; from a machine-learned potential, ±2 kJ/mol)

| partner | products | barrier (kJ/mol) | reaction energy (kJ/mol) |
|---|---|---|---|
| methyl vinyl ether | COC(C)N(F)C(C)=O | 166 | -103 |
| formic acid | CC(O)(NF)OC=O | 53 | -7 |
| hydrogen fluoride | CC(O)(F)NF | 134 | -21 |
| silane | CC(NF)O[SiH3] | 179 | -144 |
| phosphoric acid | CC(O)(NF)OP(=O)(O)O | 30 | -36 |
| hydrogen cyanide | C/C(=N/F)OC=N | 147 | -7 |